Ring closure (ring of 3), calculated (gas phase, electronic energies)

barrier in kcal/mol
CCON1BCCC1>>CC[O+]1[BH-]2CCCN21  22.5 ± 0.6
Cc1ccc(/C=[N+](\C)[O-])cc1>>Cc1ccc(C2ON2C)cc1  40.4 ± 2.1
CS/C=[N+](\C)[O-]>>CSC1ON1C  40.5 ± 0.4
C/[N+]([O-])=C\Cl>>CN1OC1Cl  44.2 ± 0.4
C/[N+]([O-])=C\c1cccs1>>CN1OC1c1cccs1  46.4 ± 2.1
CS/C=[N+](/C)[O-]>>CSC1ON1C  51.5 ± 0.4